Lowest calculated barriers found (gas phase, electronic energies; products apart; closed-shell steps only)

# CC#C/C(N=O)=N/C1=CN1S

| product | barrier (kcal/mol) | reaction energy (kcal/mol) |
|---|---|---|
| CC#C/C(N=C=CN=[SH+])=N\[O-] | 9.4 ± 2.2 | -36.6 ± 2.1 |

# Cl[C@@H]1[C@H]2CON1CO2

| product | barrier (kcal/mol) | reaction energy (kcal/mol) |
|---|---|---|
| Cl[C@H]1N[C@@H]2OC[C@H]1O2 | 64.7 ± 0.6 | -41.0 ± 0.6 |
| OCN1OC=CC1Cl | 75.2 ± 0.6 | -3.0 ± 0.6 |

# COC(C)C(C)(O)O

| product | barrier (kcal/mol) | reaction energy (kcal/mol) |
|---|---|---|
| COC(C)C(C)=O.O | 45.5 ± 0.3 | +10.1 ± 0.3 |
| C=C(O)C(C)OC.O | 72.0 ± 0.3 | +21.2 ± 0.3 |
| CO/C(C)=C(\C)O.O | 73.5 ± 0.3 | +22.1 ± 0.3 |
| C.COC(C)C(=O)O | 82.2 ± 0.4 | 0.0 ± 0.3 |
| CO[C@@](C)(O)[C@@H](C)O | 83.0 ± 0.3 | +2.5 ± 0.3 |
| CC(=O)O.CCOC | 88.6 ± 0.3 | +1.4 ± 0.3 |

# CCC(O)C(=N)CN

| product | barrier (kcal/mol) | reaction energy (kcal/mol) |
|---|---|---|
| CC.N=C(C=O)CN | 92.3 ± 0.6 | +14.7 ± 0.6 |
| CCC=O.N=CCN | 93.6 ± 0.6 | +18.3 ± 0.6 |